[4+2] cycloaddition: 10 computed examples (gas phase, no zero-point energy; relative to separate molecules; ±0.7 kcal/mol)

reaction energy, barrier in kcal/mol
C/C=C/C#N.C=CC=C>>C[C@@H]1CC=CC[C@H]1C#N  -43  22
C=C/C=C\[SiH3].C=CC(=C)C>>CC1=CCC(/C=C\[SiH3])CC1  -41  25
C=C/C=C\SC.c1c[nH]cn1>>CS/C=C\[C@@H]1C[C@H]2N=C[C@@H]1N2  -3  26
C=C(C)C(C)(C)C.C=CC=C>>CC(C)(C)C1(C)CC=CCC1  -39  28
C=C/C=C/Cl.c1cc[nH]c1>>Cl/C=C/[C@@H]1C[C@@H]2C=C[C@H]1N2  0  28
C=C/C=C\SC.c1c[nH]cn1>>C=C[C@@H]1[C@H](SC)[C@H]2N=C[C@@H]1N2  0  29
C=C/C=C\CC.c1cc[nH]c1>>C=C[C@@H]1[C@H](CC)[C@@H]2C=C[C@H]1N2  0  30
C/C=C\C#N.Oc1ccccc1>>C[C@@H]1[C@H](C#N)[C@@H]2C=C[C@H]1C(O)=C2  4  35
C/C=C/C1CO1.Oc1ccccc1>>C[C@@H]1[C@@H]([C@H]2CO2)[C@H]2C=C[C@@H]1C(O)=C2  3  38
CC#C/C=C/C.CC(=O)O>>CC1=C=C[C@@H](C)O[C@@]1(C)O  22  46